Loss of formic acid, calculated (gas phase, electronic energies; products apart; closed-shell steps only; machine-learned potential, ±0.03 eV)

barrier, reaction energy in eV
OCON1C=C(F)C1>>FC1C=NC1.O=CO  1.23  -2.00
CCC(=N)C(S)OC=O>>CCC(=N)C=S.O=CO  1.26  0.51
NCN(OC=O)C1CCN=N1>>N/C=N\C1CCN=N1.O=CO  1.77  -1.52
CSNC(O)O>>CSN.O=CO  1.77  0.06
NCN(OC=O)C1CCN=N1>>NC/N=C1\CCN=N1.O=CO  1.98  -1.12
C=C(F)C1(OCO)CCC1>>CC(F)=C1CCC1.O=CO  2.05  -0.40
O=COC(Cl)CP>>O=CO.P/C=C/Cl  2.29  0.73
NCN(OC=O)C1CCN=N1>>NC/N=C1/CCN=N1.O=CO  2.38  -1.12
C=C(/N=N\C)OC=O>>C=C=NN=C.O=CO  2.92  0.39
CNC(C)COC=O>>CC/C=N/C.O=CO  3.03  0.35
CC[C@@H](C)[C@@](C)(CN)C(O)O>>CC[C@@H](C)[C@@H](C)CN.O=CO  3.56  0.02